Lowest calculated barriers found (electronic energies, gas phase; products apart)

From CC(O)CC(Cl)=C=O
* CC1CC(Cl)=C(O)O1, barrier 39.4 ± 0.6 kcal/mol, reaction energy -14.2 ± 0.6 kcal/mol
* C[C@H]1C[C@H](Cl)C(=O)O1, barrier 44.0 ± 0.6 kcal/mol, reaction energy -37.5 ± 0.6 kcal/mol
* C[C@]1(O)C[C@]1(Cl)C=O, barrier 47.7 ± 2.1 kcal/mol, reaction energy -0.9 ± 0.6 kcal/mol
* C=C(Cl)C=O.CC=O, barrier 51.8 ± 0.6 kcal/mol, reaction energy +7.8 ± 0.6 kcal/mol  (loss of acetaldehyde)
* C=C(Cl)C=O.C=CO, barrier 65.2 ± 0.6 kcal/mol, reaction energy +17.1 ± 0.6 kcal/mol
* OC1=C(Cl)CC(O)C1, barrier 71.8 ± 0.6 kcal/mol, reaction energy -18.8 ± 0.6 kcal/mol
* C=CCC(Cl)=C=O.O, barrier 72.2 ± 0.6 kcal/mol, reaction energy +15.9 ± 0.6 kcal/mol  (loss of water)
* CC(Cl)=C=O.CC=O, barrier 91.2 ± 0.6 kcal/mol, reaction energy +13.8 ± 0.6 kcal/mol  (loss of acetaldehyde)
From C=C=C(CC)C(C)NCO
* C=C=C(CC)C(C)N.C=O, barrier 43.2 ± 0.7 kcal/mol, reaction energy +17.9 ± 0.7 kcal/mol  (loss of formaldehyde)
* C=C/C(=C/C)CC.N=CO, barrier 53.3 ± 0.7 kcal/mol, reaction energy -11.0 ± 0.7 kcal/mol
* C=C[C@]1(CC)OCN[C@H]1C, barrier 55.2 ± 0.7 kcal/mol, reaction energy -19.9 ± 0.7 kcal/mol
* C=C=C(CC)C(C)N=C.O, barrier 56.1 ± 0.7 kcal/mol, reaction energy +12.0 ± 0.7 kcal/mol  (loss of water)
* C/C=N\CO.C=C=CCC, barrier 77.0 ± 0.7 kcal/mol, reaction energy +22.1 ± 0.7 kcal/mol
* C=C.C=C=CC(C)NCO, barrier 79.9 ± 0.7 kcal/mol, reaction energy +27.7 ± 0.7 kcal/mol  (loss of ethylene)